Hydrogen transfer between molecules: 5 computed examples (gas phase, no zero-point energy; relative to separate molecules; products in contact)

(barrier, reaction energy; kJ/mol)
C/C=C(/N)F.S=C=CC(=S)Br → CCC(=[NH2+])F.S=C=C=C([S-])Br: 85 ± 3, 4 ± 3
CP(C)C=O.ClC1=CC=C=N1 → C=P(C)=C[O-].ClC1C=CC#[N+]1: 94 ± 9, 43 ± 9
C/C(N)=C(\C)P.CC=C=C1N=CC1=O → CC(=[NH2+])C(C)=P.CC=C=C1[N-]CC1=O: 101 ± 9, 83 ± 9
C/C=N\C(O)Cl.O=C(Cl)CCCl → C/C=[NH+]\C(O)Cl.[O-]/C(Cl)=C\CCl: 110 ± 4, 108 ± 4
C/N=C(\O)C=S.CN/N=C(/C)F → C/N=C(\[O-])C=S.C/[NH+]=N/C(C)F: 160 ± 4, 128 ± 4